Calculated barriers (gas phase, no zero-point energy; relative to separate molecules; closed-shell steps only; from a machine-learned potential)

From Cc1c[nH]sc1=O.NC1CSNO1

| product | barrier (kcal/mol) | kind |
|---|---|---|
| CC1=CNS[C@]1(O)N1O[C@@H](N)CS1 | 40.2 ± 1.0 | addition |
| C[C@H]1C(=O)SN[C@@H]1N1O[C@H](N)CS1 | 50.5 ± 0.9 | addition |


From C=Cc1cc(COC)n[nH]1

| product | barrier (kcal/mol) | kind |
|---|---|---|
| C=Cc1cc(COC)[nH]n1 | 50.8 ± 0.7 | [1,5] hydrogen shift |
| C=CC1C=C(COC)N=N1 | 55.8 ± 0.7 | [1,5] hydrogen shift |
| C.C=Cc1cc(C=O)n[nH]1 | 89.0 ± 2.1 | loss of methane |


From CC/N=C(/O)OC

| product | barrier (kcal/mol) | kind |
|---|---|---|
| CCNC(=O)OC | 30.7 ± 0.5 | [1,3] hydrogen shift |
| C.C/C=N/C(=O)O | 67.9 ± 0.5 | loss of methane |
| C.C/C=N\C(=O)O | 68.6 ± 0.5 | loss of methane |